Calculated start, saddle point and product (gas phase, no zero-point energy; machine-learned potential, ±0.6 kcal/mol)

CCCC(OCO)SCC → CC/C=C/SCC.OCO

Start (Å)
C -1.5 2.5 2.7
C -1.3 1.2 1.9
C -0.3 1.4 0.7
C -0.0 0.2 -0.1
O 0.7 -0.7 0.7
C 0.2 -2.0 0.8
O -0.8 -2.1 1.8
S 0.9 0.7 -1.6
C 1.1 -1.0 -2.3
C 1.9 -0.8 -3.6
H -2.0 3.2 2.1
H -0.6 2.9 3.1
H -2.2 2.3 3.5
H -0.8 0.4 2.5
H -2.2 0.8 1.5
H 0.6 1.9 1.1
H -0.8 2.2 0.0
H -1.0 -0.3 -0.4
H 1.0 -2.6 1.1
H -0.2 -2.3 -0.1
H -1.6 -1.7 1.5
H 0.2 -1.4 -2.5
H 1.7 -1.6 -1.6
H 1.3 -0.2 -4.3
H 2.9 -0.3 -3.4
H 2.1 -1.8 -4.1

Saddle point (Å), 63.2 kcal/mol above the start
C -1.3 2.1 2.8
C -1.8 1.3 1.5
C -0.8 1.4 0.4
C -0.8 0.4 -0.6
O 1.0 -0.4 0.5
C 1.4 -1.3 1.4
O 0.5 -1.7 2.4
S -0.2 0.7 -2.1
C 0.3 -1.0 -2.6
C 1.5 -1.0 -3.6
H -1.1 3.1 2.5
H -0.3 1.6 3.1
H -2.0 2.0 3.6
H -1.9 0.3 1.8
H -2.8 1.7 1.2
H 0.2 0.9 0.8
H -0.6 2.4 0.0
H -1.2 -0.6 -0.4
H 2.3 -1.0 1.9
H 1.7 -2.3 0.8
H -0.3 -2.0 2.0
H -0.6 -1.5 -3.0
H 0.6 -1.5 -1.7
H 1.2 -0.4 -4.5
H 2.3 -0.5 -3.1
H 1.7 -2.0 -3.9

Product (Å), 7.5 kcal/mol from the start
C -1.5 1.5 2.7
C -2.2 1.3 1.3
C -1.2 1.4 0.2
C -1.0 0.6 -0.8
O 1.4 -0.9 0.6
C 1.8 -0.8 2.0
O 0.8 -1.3 2.9
S -0.0 0.9 -2.2
C 0.5 -0.8 -2.6
C 1.3 -0.9 -3.9
H -1.0 2.4 2.7
H -0.8 0.7 2.8
H -2.3 1.4 3.5
H -2.7 0.3 1.2
H -2.9 2.0 1.2
H 0.7 -0.2 0.5
H -0.6 2.3 0.2
H -1.6 -0.3 -0.9
H 2.0 0.2 2.3
H 2.7 -1.5 2.0
H 0.6 -2.2 2.6
H -0.4 -1.4 -2.7
H 1.1 -1.2 -1.8
H 0.7 -0.4 -4.7
H 2.2 -0.3 -3.8
H 1.6 -1.9 -4.1

Changing bonds at start, saddle and product (Å; atoms numbered as listed): C3–H16 1.09, 1.21, 2.55; C4–O5 1.42, 2.27, 3.21; O5–H16 2.60, 1.53, 0.97


CC(O)C(C)(C)N=O → CC(C)=NO.CC=O (loss of acetaldehyde)

Start (Å)
C -1.8 -0.7 0.0
C -0.9 0.4 0.3
O -1.4 1.5 -0.4
C 0.6 0.2 0.0
C 1.2 -0.8 1.0
C 0.8 -0.2 -1.4
N 1.2 1.5 0.5
O 2.0 1.9 -0.3
H -1.8 -0.9 -1.1
H -2.8 -0.5 0.3
H -1.5 -1.6 0.5
H -1.0 0.7 1.4
H -1.0 2.3 -0.0
H 1.0 -0.6 2.1
H 2.2 -0.9 0.9
H 0.7 -1.8 0.8
H 1.9 -0.2 -1.6
H 0.4 -1.2 -1.6
H 0.4 0.5 -2.1

Saddle point (Å), 29.1 kcal/mol above the start
C -1.9 -0.6 -0.0
C -1.1 0.7 0.4
O -1.2 1.7 -0.5
C 0.9 0.1 0.1
C 1.1 -1.1 1.1
C 1.0 -0.2 -1.3
N 1.1 1.3 0.6
O 1.1 2.2 -0.3
H -1.7 -0.8 -1.1
H -2.9 -0.4 0.1
H -1.6 -1.4 0.6
H -1.1 0.9 1.4
H -0.2 2.2 -0.5
H 1.0 -0.7 2.1
H 2.2 -1.4 0.9
H 0.5 -1.9 0.9
H 2.0 -0.0 -1.7
H 0.7 -1.3 -1.6
H 0.3 0.4 -1.9

Product (Å), -10.0 kcal/mol from the start
C -2.5 0.7 0.9
C -2.0 2.0 1.4
O -1.3 2.7 0.7
C 1.3 -0.8 -0.5
C 1.5 -2.0 0.4
C 1.9 -0.7 -1.9
N 0.5 0.2 -0.1
O 0.4 1.2 -1.0
H -2.3 0.5 -0.1
H -3.6 0.7 1.0
H -2.1 -0.1 1.6
H -2.4 2.4 2.3
H -0.2 1.8 -0.5
H 0.9 -1.8 1.3
H 2.5 -2.1 0.6
H 1.1 -2.9 -0.1
H 2.5 0.2 -1.9
H 2.5 -1.6 -2.0
H 1.2 -0.6 -2.6

Bond lengths, start to saddle to product (Å; atoms in order): C2–C4 1.54, 2.15, 4.69; O3–H13 0.96, 1.12, 1.87; O8–H13 3.11, 1.31, 0.97